Calculated relative energies of isomers, kJ/mol (gas phase, no zero-point energy; best shapes found; machine-learned potential, ±4 kJ/mol)

O=C1CC(c2ccncc2)C(=O)N1  0
O=C1N=C(O)CC1c1ccncc1  66
O=C1CC(c2ccncc2)C(O)=N1  66
O=C=NC(=O)CCc1ccncc1  69
CC(C(=O)N=C=O)c1ccncc1  71

C=C(CC(N)O)C(=O)F  0
C=C1C[C@@H](N)O[C@]1(O)F  10
C=C(C)C(O)(F)OC=N  41